Calculated reaction path (electronic energies, gas phase; ±0.6 kcal/mol)

O=CC(=O)S → O=C=S.[CH]O

Start (Å)
O 0.91 -0.53 1.58
C 0.48 0.03 0.61
C -0.48 -0.71 -0.32
O -0.97 -0.24 -1.31
S 0.88 1.68 0.17
H -0.68 -1.74 0.02
H 0.12 1.66 -0.93

Saddle point (Å), 46.8 kcal/mol above the start
O 1.21 -0.33 1.89
C 0.94 0.41 1.04
C -0.53 -0.79 -0.35
O -0.86 -0.01 -1.31
S 0.95 1.78 0.20
H -1.06 -1.74 -0.51
H -0.38 0.85 -1.14

Product (Å), 43.7 kcal/mol from the start
O 1.41 -0.12 2.06
C 1.23 0.71 1.28
C -0.71 -1.01 -0.47
O -0.96 -0.12 -1.39
S 1.06 1.90 0.28
H -1.31 -1.88 -0.80
H -0.46 0.68 -1.15

Changing bonds at start, saddle and product (Å; atoms numbered as listed): C2–C3 1.53, 2.35, 3.13; S5–H7 1.34, 2.10, 2.42; O4–H7 2.22, 1.00, 0.97


NCC(=C=O)CCO → NCC1=C(O)OCC1

Start (Å)
C 0.04 -0.54 0.33
C -1.03 -1.51 -0.12
C 0.31 -0.51 1.62
O 0.48 -0.55 2.77
C 0.75 0.30 -0.70
C 1.19 1.64 -0.17
O 2.08 1.39 0.91
N -2.14 -0.78 -0.72
H -0.61 -2.16 -0.89
H -1.32 -2.15 0.72
H 1.61 -0.23 -1.10
H 0.05 0.46 -1.52
H 1.70 2.21 -0.96
H 0.33 2.22 0.17
H 2.23 2.21 1.39
H -2.82 -1.43 -1.12
H -2.63 -0.25 -0.01

Saddle point (Å), 41.7 kcal/mol above the start
C 0.15 -0.45 0.13
C -0.92 -1.48 -0.02
C 0.68 -0.04 1.28
O 0.66 0.02 2.55
C 0.69 0.39 -1.01
C 1.21 1.63 -0.27
O 1.67 1.05 0.99
N -2.13 -0.88 -0.61
H -0.59 -2.27 -0.71
H -1.09 -1.95 0.95
H 1.50 -0.10 -1.56
H -0.09 0.66 -1.71
H 2.06 2.12 -0.73
H 0.41 2.33 -0.06
H 1.36 1.15 2.11
H -2.81 -1.60 -0.80
H -2.54 -0.24 0.06

Product (Å), -9.6 kcal/mol from the start
C 0.09 -0.28 0.08
C -0.88 -1.41 0.06
C 0.70 0.24 1.14
O 0.63 -0.13 2.43
C 0.62 0.45 -1.13
C 1.31 1.65 -0.48
O 1.56 1.27 0.90
N -2.16 -0.97 -0.50
H -0.50 -2.20 -0.59
H -0.95 -1.82 1.07
H 1.32 -0.17 -1.69
H -0.16 0.77 -1.82
H 2.27 1.92 -0.91
H 0.66 2.52 -0.46
H 1.10 0.53 2.94
H -2.81 -1.75 -0.53
H -2.57 -0.27 0.11

Bond lengths, start to saddle to product (Å; atoms in order): O7–H15 0.96, 1.17, 2.22; C3–O7 2.69, 1.50, 1.36; O4–H15 3.54, 1.40, 0.96


O=C=CCc1ccncc1 → O=C1CCc2ccncc21

Start (Å)
C 1.33 -1.92 -0.28
C 1.38 -0.68 0.60
C 0.46 -2.08 -1.24
O -0.32 -2.23 -2.10
C 0.22 0.24 0.35
C 0.38 1.46 -0.30
C -0.73 2.27 -0.51
N -1.97 1.94 -0.13
C -2.12 0.77 0.49
C -1.07 -0.11 0.75
H 2.04 -2.72 -0.14
H 2.31 -0.14 0.42
H 1.38 -0.99 1.64
H 1.36 1.78 -0.63
H -0.62 3.22 -1.01
H -3.12 0.51 0.79
H -1.26 -1.05 1.25

Saddle point (Å), 57.1 kcal/mol above the start
C 0.94 -1.93 -0.05
C 1.59 -0.61 0.22
C -0.35 -1.78 -0.66
O -1.13 -2.49 -1.25
C 0.48 0.39 0.15
C 0.44 1.76 0.34
C -0.81 2.38 0.21
N -1.95 1.74 -0.10
C -1.90 0.43 -0.29
C -0.70 -0.29 -0.16
H 1.51 -2.84 -0.15
H 2.32 -0.38 -0.56
H 2.13 -0.57 1.17
H 1.32 2.34 0.58
H -0.89 3.45 0.36
H -2.82 -0.07 -0.57
H -0.51 -1.25 0.72

Product (Å), -26.3 kcal/mol from the start
C 0.87 -1.93 0.15
C 1.48 -0.56 0.45
C -0.56 -1.67 -0.32
O -1.36 -2.51 -0.66
C 0.38 0.43 0.17
C 0.36 1.81 0.27
C -0.81 2.46 -0.07
N -1.93 1.86 -0.50
C -1.91 0.53 -0.59
C -0.78 -0.21 -0.27
H 1.40 -2.47 -0.64
H 2.35 -0.35 -0.17
H 1.81 -0.47 1.49
H 1.23 2.37 0.60
H -0.87 3.54 -0.01
H -2.81 0.04 -0.94
H 0.84 -2.59 1.01

Changing bonds at start, saddle and product (Å; atoms numbered as listed): C10–H17 1.08, 1.31, 3.15; C1–H17 3.13, 1.77, 1.09; C3–C10 3.19, 1.61, 1.48